Computed reactant, transition state and product (electronic energies, gas phase; from a machine-learned potential, ±0.6 kcal/mol)

CBC#CC(C)=C=S → CB=C=C1C(C)=C1S

Reactant (Å):
C 1.45 2.73 0.91
B 1.14 2.03 -0.46
C 0.45 0.70 -0.54
C -0.12 -0.39 -0.58
C -0.77 -1.64 -0.58
C -1.17 -2.31 0.72
C -1.02 -2.22 -1.75
S -1.32 -2.92 -3.10
H 1.11 3.77 0.89
H 1.03 2.23 1.77
H 2.54 2.78 1.03
H 1.47 2.55 -1.48
H -1.62 -3.28 0.54
H -1.88 -1.68 1.26
H -0.29 -2.44 1.35

Transition state (Å), 40.7 kcal/mol above it:
C 1.32 3.13 -0.73
B 0.78 1.76 -0.26
C 0.42 0.71 0.54
C -0.09 -0.51 0.54
C -0.62 -1.78 0.57
C -1.03 -2.94 1.39
C -0.52 -1.26 -0.67
S -0.40 -0.62 -2.18
H 1.21 3.29 -1.80
H 0.79 3.94 -0.22
H 2.37 3.23 -0.48
H 0.18 0.62 -1.53
H -1.44 -3.72 0.76
H -1.78 -2.63 2.12
H -0.17 -3.33 1.93

Product (Å), at +32.2 kcal/mol:
C 1.52 3.33 0.68
B 0.92 1.97 0.30
C 0.39 0.77 -0.01
C -0.13 -0.40 -0.33
C -0.64 -1.69 -0.04
C -0.97 -2.71 0.98
C -0.60 -1.32 -1.32
S -0.91 -1.69 -2.96
H 1.64 4.00 -0.17
H 0.90 3.84 1.42
H 2.50 3.19 1.13
H -0.46 -0.52 -3.43
H -1.40 -3.60 0.52
H -1.68 -2.29 1.69
H -0.07 -2.98 1.53

Changing bonds at start, saddle and product (Å; atoms numbered as listed): B2–H12 1.19, 1.81, 4.69; C4–C7 2.35, 1.49, 1.43; S8–H12 6.35, 1.52, 1.34